Computed reactions, easiest found (gas phase, no zero-point energy; reactants and products apart; closed-shell steps only)

{"reactant": "CC1BOSC1", "reactions_kcal_mol": [{"product": "BOSCC=C", "reaction_energy": 29.8, "barrier": 45.5, "error": 0.4}, {"product": "B1OS1.C=CC", "reaction_energy": 39.4, "barrier": 45.9, "error": 0.4, "type": "loss of propene"}, {"product": "CC1=[BH-]O[SH+]C1", "reaction_energy": 52.8, "barrier": 57.5, "error": 0.5, "type": "hydrogen shift"}, {"product": "CC1C[BH-]1[O+]=S", "reaction_energy": 56.2, "barrier": 67.3, "error": 2.0, "type": "[1,3] shift of a group"}, {"product": "CC(B=[OH+])C[S-]", "reaction_energy": 51.9, "barrier": 73.3, "error": 2.0}]}


{"reactant": "C=N/C=C\\C(=C)OC(C)C", "reactions_kcal_mol": [{"product": "CC(C)OC1=CC=NCC1", "reaction_energy": -25.6, "barrier": 26.0, "error": 0.7, "type": "ring closure (ring of 6)"}, {"product": "C=NC1C=C(OC(C)C)C1", "reaction_energy": 6.4, "barrier": 45.7, "error": 0.7, "type": "ring closure (ring of 4)"}, {"product": "CC(C)O[C@@]12CN=C[C@@H]1C2", "reaction_energy": -8.2, "barrier": 47.0, "error": 0.7}, {"product": "C=NC/C=C1/CCC(C)O1", "reaction_energy": -15.1, "barrier": 74.3, "error": 2.1}, {"product": "C=NC[C@@H]1C[C@@H](C)OC1=C", "reaction_energy": -16.1, "barrier": 76.7, "error": 2.1}]}


{"reactant": "CCC/C(O)=C(/C)N", "reactions_kcal_mol": [{"product": "C=C.C=C(O)C(C)N", "reaction_energy": 24.1, "barrier": 61.8, "error": 0.6, "type": "loss of ethylene"}, {"product": "C=C(N)C(=O)CCC.[H][H]", "reaction_energy": 17.8, "barrier": 62.5, "error": 0.6, "type": "loss of hydrogen"}, {"product": "CCCC(O)C(C)=N", "reaction_energy": -6.8, "barrier": 64.5, "error": 0.6, "type": "[1,3] hydrogen shift"}, {"product": "[CH2-]/C([NH3+])=C(\\O)CCC", "reaction_energy": 65.2, "barrier": 72.3, "error": 0.6, "type": "[1,3] hydrogen shift"}, {"product": "CC(N)=C=O.CCC", "reaction_energy": 22.8, "barrier": 92.9, "error": 0.6}]}


{"reactant": "CC/C(=N/O)C(C)P", "reactions_kcal_mol": [{"product": "CC/C(=[NH+]/[O-])C(C)P", "reaction_energy": 9.8, "barrier": 56.4, "error": 0.6, "type": "[1,2] hydrogen shift"}, {"product": "C/C=C(/CC)N=O.P", "reaction_energy": 36.6, "barrier": 67.8, "error": 0.6}, {"product": "CC[C@@]1(NO)P[C@@H]1C", "reaction_energy": 12.7, "barrier": 74.1, "error": 0.6}, {"product": "CCC#[N+][O-].CCP", "reaction_energy": 32.1, "barrier": 77.3, "error": 0.6}, {"product": "C.CC/C(=C/P)N=O", "reaction_energy": 33.8, "barrier": 81.4, "error": 0.6, "type": "loss of methane"}]}


{"reactant": "CC/C=C(\\C)Br.SNC1=CCN1", "reactions_kcal_mol": [{"product": "CC[C@@H]([C@@H]1CN/C1=N\\S)[C@@H](C)Br", "reaction_energy": -44.8, "barrier": 27.8, "error": 0.8, "type": "addition"}, {"product": "CCC[C@@](C)(Br)[C@@H]1CN/C1=N\\S", "reaction_energy": -47.7, "barrier": 29.3, "error": 0.8, "type": "addition"}, {"product": "C/C=C/[C@@](C)(Br)[C@@]1(NS)CCN1", "reaction_energy": -26.9, "barrier": 35.2, "error": 0.9, "type": "addition"}, {"product": "CCCC(C)(Br)N(S)C1=CCN1", "reaction_energy": -20.9, "barrier": 53.1, "error": 0.8, "type": "addition"}]}


{"reactant": "CN1CCOCC1(S)OC=S", "reactions_kcal_mol": [{"product": "C[NH+]1CCOCC1([S-])OC=S", "reaction_energy": 11.9, "barrier": 30.3, "error": 0.8, "type": "[1,3] hydrogen shift"}, {"product": "CN1CCOCC1=S.OC=S", "reaction_energy": -7.4, "barrier": 60.3, "error": 0.8}, {"product": "S[C@@H]1CN2CCOC[C@]2(S)O1", "reaction_energy": -10.3, "barrier": 66.7, "error": 0.8}, {"product": "C=CN(C)C(S)(CO)OC=S", "reaction_energy": 12.3, "barrier": 83.7, "error": 0.8}]}


{"reactant": "CC1(O)OC(=N)O1", "reactions_kcal_mol": [{"product": "CC(=O)O.N=C=O", "reaction_energy": -19.6, "barrier": 23.9, "error": 0.5, "type": "retro-[2+2] cycloaddition"}]}


{"reactant": "C[C@@H](Cl)[C@@H](S)Br", "reactions_kcal_mol": [{"product": "Br.CC(Cl)C=S", "reaction_energy": 18.1, "barrier": 38.6, "error": 0.5, "type": "loss of hydrogen bromide"}, {"product": "CC(Cl)[CH-][SH+]Br", "reaction_energy": 27.8, "barrier": 43.8, "error": 0.4, "type": "[1,2] shift of a group"}, {"product": "Br.C/C(Cl)=C\\S", "reaction_energy": 17.4, "barrier": 49.1, "error": 0.5, "type": "loss of hydrogen bromide"}, {"product": "C[C@H](S)[C@H](Cl)Br", "reaction_energy": 1.9, "barrier": 55.7, "error": 0.5}, {"product": "C=CC(S)Br.Cl", "reaction_energy": 20.9, "barrier": 61.3, "error": 0.4, "type": "loss of hydrogen chloride"}, {"product": "C/C=C(\\S)Br.Cl", "reaction_energy": 18.4, "barrier": 61.3, "error": 0.4, "type": "loss of hydrogen chloride"}, {"product": "CCCl.S=CBr", "reaction_energy": 22.9, "barrier": 84.4, "error": 0.4}]}